[R]CC(=O)Oc1ccccc1 ([1,3] hydrogen shift): computed barriers against R (gas phase, no zero-point energy; closed-shell steps only; lowest routes found)

R = trifluoromethoxy: O=C(COC(F)(F)F)Oc1ccccc1 → O/C(=C/OC(F)(F)F)Oc1ccccc1

barrier, kcal/mol
N#CCC(=O)Oc1ccccc1 → N#C/C=C(/O)Oc1ccccc1: 65.0 ± 0.8
C#CCC(=O)Oc1ccccc1 → C#C/C=C(/O)Oc1ccccc1: 67.8 ± 0.5
O=C(CC(F)(F)F)Oc1ccccc1 → O/C(=C/C(F)(F)F)Oc1ccccc1: 69.2 ± 1.0
C=C(C)CC(=O)Oc1ccccc1 → C=C(C)/C=C(/O)Oc1ccccc1: 71.0 ± 0.5
O=C(COC(F)(F)F)Oc1ccccc1 → O/C(=C/OC(F)(F)F)Oc1ccccc1: 72.2 ± 1.1
CC(C)(C)CC(=O)Oc1ccccc1 → CC(C)(C)/C=C(/O)Oc1ccccc1: 74.1 ± 0.6
NCC(=O)Oc1ccccc1 → N/C=C(/O)Oc1ccccc1: 74.4 ± 0.8
CC(=O)Oc1ccccc1 → C=C(O)Oc1ccccc1: 74.4 ± 0.4
O=C(CF)Oc1ccccc1 → O/C(=C/F)Oc1ccccc1: 75.0 ± 0.8
COCC(=O)Oc1ccccc1 → CO/C=C(/O)Oc1ccccc1: 76.0 ± 0.5